Computed reactions, easiest found (gas phase, no zero-point energy; relative to separate molecules; products apart, ions in contact; closed-shell steps only; from a machine-learned potential)

Start: C=C(C)C(C)Cl.C=CC(=C)C
1. CC1=CCC[C@](C)([C@@H](C)Cl)C1; Ea = 25.4 ± 0.8 kcal/mol; ΔE = -42.8 ± 0.8 kcal/mol
2. CC1=CC[C@](C)([C@@H](C)Cl)CC1; Ea = 27.6 ± 0.8 kcal/mol; ΔE = -42.7 ± 0.8 kcal/mol
3. C=C(C)[C@H](C)[C@@](C)(Cl)C(=C)C; Ea = 77.0 ± 0.8 kcal/mol; ΔE = -17.5 ± 0.8 kcal/mol
4. CC(C)=CCC/C(C)=C(\C)Cl; Ea = 80.0 ± 0.8 kcal/mol; ΔE = -22.8 ± 0.8 kcal/mol
Start: CC(Cl)C#N.O=COO
1. CC(Cl)=C=NC(O)OO; Ea = 47.7 ± 0.6 kcal/mol; ΔE = 25.2 ± 0.6 kcal/mol
Start: C=CSSC=C.C[C@H]1[C@@H](O)[C@H]1Cl
1. C=CSS[C@@H](C)O[C@@H]1[C@H](C)[C@@H]1Cl; Ea = 44.9 ± 0.8 kcal/mol; ΔE = -20.6 ± 0.8 kcal/mol
2. C=CSS[C@@H](C)[C@]1(Cl)[C@@H](C)[C@H]1O; Ea = 86.2 ± 0.9 kcal/mol; ΔE = -28.6 ± 0.8 kcal/mol
Start: CC(=O)C(C)Cl
1. C=CC(C)=O.Cl; Ea = 60.3 ± 0.4 kcal/mol; ΔE = 17.9 ± 0.4 kcal/mol
2. C/C(O)=C(/C)Cl; Ea = 68.9 ± 0.4 kcal/mol; ΔE = 10.5 ± 0.4 kcal/mol
3. C=C(O)C(C)Cl; Ea = 70.2 ± 0.5 kcal/mol; ΔE = 10.5 ± 0.4 kcal/mol
4. C=CC(C)(O)Cl; Ea = 73.0 ± 0.6 kcal/mol; ΔE = 11.3 ± 0.4 kcal/mol
5. CC(=O)CCCl; Ea = 76.4 ± 0.4 kcal/mol; ΔE = -0.1 ± 0.4 kcal/mol
6. C.CC(Cl)=C=O; Ea = 90.3 ± 0.4 kcal/mol; ΔE = 33.0 ± 0.4 kcal/mol
7. C=C=O.CCCl; Ea = 91.5 ± 0.4 kcal/mol; ΔE = 27.2 ± 0.4 kcal/mol
Start: C#CCC(C)Cl.NN
1. C#C/C=C/C.N[NH3+].[Cl-]; Ea = 48.6 ± 0.6 kcal/mol; ΔE = 2.0 ± 0.6 kcal/mol
Start: O=[N+]([O-])CC(Cl)Cl
1. C=C(Cl)Cl.O=NO; Ea = 54.5 ± 0.5 kcal/mol; ΔE = 16.8 ± 0.5 kcal/mol
2. Cl.O=[N+]([O-])/C=C/Cl; Ea = 63.4 ± 0.5 kcal/mol; ΔE = 17.3 ± 0.5 kcal/mol
3. [O-]/[N+](O)=C\C(Cl)Cl; Ea = 64.8 ± 0.5 kcal/mol; ΔE = 12.8 ± 0.5 kcal/mol
4. O=NOCC(Cl)Cl; Ea = 66.2 ± 0.5 kcal/mol; ΔE = 0.0 ± 0.5 kcal/mol
5. O=[N+]([O-])C(Cl)CCl; Ea = 66.5 ± 0.6 kcal/mol; ΔE = 0.8 ± 0.5 kcal/mol
6. [O-]/[N+](O)=C/C(Cl)Cl; Ea = 66.7 ± 0.5 kcal/mol; ΔE = 14.4 ± 0.5 kcal/mol
Start: CS(=O)(=O)C(Cl)COc1ccccc1
1. CS(=O)(O)=C(Cl)COc1ccccc1; Ea = 60.9 ± 1.0 kcal/mol; ΔE = 44.4 ± 1.0 kcal/mol
Start: C=NC(C)(C)N=C
1. C#N.CN=C(C)C; Ea = 40.3 ± 0.6 kcal/mol; ΔE = -0.2 ± 0.5 kcal/mol
2. CC1(C)N=CCN1; Ea = 83.0 ± 0.7 kcal/mol; ΔE = -22.5 ± 0.5 kcal/mol